[1,5] hydrogen shift, calculated reaction energy and barrier (gas phase, electronic energies; from a machine-learned potential, ±0.6 kcal/mol)

(reaction energy, barrier; kcal/mol)
- C=C(N)/C(=N\C)P(C)C(C)=O → C=N/C(=C(\C)N)P(C)C(C)=O: -2.8, 36.5
- C=C/C(=C\O)SN → C/C=C(\C=O)SN: -7.1, 26.1
- C=C1/C(=N\C)[C@@H](Br)[C@@H]2ON12 → C=NC1=C(C)N2O[C@H]2[C@@H]1Br: -1.8, 36.0
- CC1=C(C)C(N(C)N)=CC1 → CC1=C(N(C)N)C=CC1C: 5.8, 33.4
- C=C1NNCC1=C(C)C → C=C(C)C1=C(C)NNC1: -2.6, 38.5
- C/C(C=N)=C/C=C/N → C/C(C=C=CN)=C/N: 19.5, 51.7
- CC1=CCC1C#CN=O → CC1=CCC1=C=C=NO: -15.2, 53.7
- COC(=C=N)C#CO → COC(=C=CO)C#N: -38.4, 37.3
- C#C/C(S)=C/C(C)=S → C#CC(=S)/C=C(\C)S: 4.1, 46.9
- NC1=NC=NCC1 → NC1=CCNC=N1: 7.7, 53.9